Lowest calculated barriers found (electronic energies, gas phase; reactants and products apart; closed-shell steps only; from a machine-learned potential)

C[C@@H]1C(CF)=N[C@H](C)SN1C
  C/C=N\C(CF)=C(\C)N(C)S   Ea = 68.0 ± 0.9 kcal/mol, ΔE 21.8 ± 0.8 kcal/mol

---

C[C@@H]1C=C[C@@]1(CF)C(S)S
  C/C=C/C=C(\CF)C(S)S   Ea = 31.4 ± 0.7 kcal/mol, ΔE -11.3 ± 0.7 kcal/mol  (ring opening)
  C[C@@H]1C=C[C@]1(C=S)CF.S   Ea = 42.8 ± 0.7 kcal/mol, ΔE 18.2 ± 0.7 kcal/mol  (loss of hydrogen sulfide)

---

CCSC#CC(=N)N
  C=C.N=C(N)C=C=S   Ea = 41.1 ± 0.6 kcal/mol, ΔE 12.5 ± 0.6 kcal/mol  (loss of ethylene)
  CCSC1=C=C([NH-])[NH2+]1   Ea = 61.5 ± 0.6 kcal/mol, ΔE 55.3 ± 0.6 kcal/mol  (ring closure (ring of 4))
  CCNC(N)=C=C=S   Ea = 68.5 ± 0.6 kcal/mol, ΔE -6.7 ± 0.6 kcal/mol  ([1,5] shift of a group)
  C/C=[S+]\[C-]=C=C(N)N   Ea = 69.2 ± 0.6 kcal/mol, ΔE 47.5 ± 0.6 kcal/mol  ([1,6] hydrogen shift)
  C#CSCC.N=C=N   Ea = 81.1 ± 0.6 kcal/mol, ΔE 25.2 ± 0.6 kcal/mol
  C#CSCC.N#CN   Ea = 89.0 ± 0.6 kcal/mol, ΔE 21.8 ± 0.6 kcal/mol

---

OC1=CCNN=C1
  OC1=C[CH-][NH+]=NC1   Ea = 45.8 ± 0.5 kcal/mol, ΔE 14.9 ± 0.5 kcal/mol  (hydrogen shift)
  OC1=CN=NCC1   Ea = 51.5 ± 0.5 kcal/mol, ΔE 5.1 ± 0.5 kcal/mol  ([1,5] hydrogen shift)
  OC1=CNNC=C1   Ea = 56.2 ± 0.5 kcal/mol, ΔE 10.5 ± 0.5 kcal/mol  ([1,5] hydrogen shift)
  O=C1C=NNCC1   Ea = 57.5 ± 0.5 kcal/mol, ΔE -11.6 ± 0.5 kcal/mol  ([1,3] hydrogen shift)
  OC1=CCN=[NH+][CH-]1   Ea = 62.4 ± 0.5 kcal/mol, ΔE 17.0 ± 0.5 kcal/mol  ([1,2] hydrogen shift)
  OC1=CN2NC2C1   Ea = 72.6 ± 0.5 kcal/mol, ΔE 19.7 ± 0.5 kcal/mol
  C=NNCC=C=O   Ea = 73.2 ± 0.5 kcal/mol, ΔE 18.6 ± 0.5 kcal/mol
  OC1=CCNN[C]1   Ea = 76.5 ± 0.5 kcal/mol, ΔE 34.2 ± 0.5 kcal/mol  ([1,2] hydrogen shift)

---

C=CC(C)=S.ClC[C@@H]1C2=C[C@H]21
  CC(=S)[C@@H]1C[C@@]12C=C[C@@H]2CCl   Ea = 1.1 ± 0.8 kcal/mol, ΔE -67.1 ± 0.8 kcal/mol
  CC(=S)[C@H](C)[C@@H]1C2=C(CCl)[C@@H]21   Ea = 19.6 ± 0.8 kcal/mol, ΔE -24.0 ± 0.8 kcal/mol  (addition)
  C/C=C(/C)S[C]/C=C\C=C/Cl   Ea = 48.9 ± 2.1 kcal/mol, ΔE -40.4 ± 0.8 kcal/mol

---

CC#CC(CO)(CCC)SC
  C=O.CC=C=C(CCC)SC   Ea = 53.0 ± 0.8 kcal/mol, ΔE 20.1 ± 0.8 kcal/mol  (loss of formaldehyde)
  C/C=C1/OCC1(CCC)SC   Ea = 83.3 ± 0.8 kcal/mol, ΔE -4.9 ± 0.8 kcal/mol
  C=O.CC#CC(CCC)SC   Ea = 96.2 ± 0.8 kcal/mol, ΔE 21.9 ± 0.8 kcal/mol  (loss of formaldehyde)